Computed barriers for different R in [R]COC(=O)OC with hydrogen bromide (gas phase, electronic energies; reactants and products apart; lowest routes found)

R = methoxycarbonyl: Br.COC(=O)COC(=O)OC → COC(=O)Br.COC(=O)CO

| R | barrier (kJ/mol) | reaction energy (kJ/mol) |
|---|---|---|
| trimethylsilyl | 136 ± 3 | +57 ± 3 |
| methylthio | 136 ± 3 | +41 ± 3 |
| H | 138 ± 2 | +55 ± 2 |
| 2-hydroxyethyl | 140 ± 3 | +47 ± 3 |
| dimethylphosphino | 140 ± 3 | +55 ± 3 |
| ethyl | 140 ± 3 | +55 ± 3 |
| isopropenyl | 140 ± 3 | +50 ± 3 |
| chloromethyl | 141 ± 3 | +44 ± 3 |
| 4-methoxyphenyl | 143 ± 4 | +54 ± 4 |
| 2-oxopropyl | 143 ± 3 | +43 ± 3 |
| cyanomethyl | 144 ± 3 | +46 ± 3 |
| difluoromethyl | 148 ± 3 | +42 ± 3 |
| methoxycarbonyl | 149 ± 3 | +38 ± 3 |
| acetamido | 149 ± 3 | +45 ± 3 |
| bromo | 154 ± 2 | +36 ± 3 |
| fluoro | 154 ± 2 | +47 ± 3 |